Computed barriers and reaction energies (gas phase, no zero-point energy; relative to separate molecules; products apart, ions in contact; closed-shell steps only)

reactant: NNC(=[CH2:1])[CH2:2][S:3][CH2:4]F
product: F[CH:4]=[S:3].NNC([CH3:1])=[CH2:2]
bonds: broken C2-S3, C4-H5; formed C1-H5
barrier: 40.1 ± 0.6 kcal/mol
reaction energy: 17.4 ± 0.6 kcal/mol

reactant: N[NH:2]C(CSCF)=[CH2:1]
product: N/[N:2]=C(\CSCF)[CH3:1]
bonds: broken N2-H3; formed C1-H3
barrier: 55.7 ± 0.6 kcal/mol
reaction energy: -10.9 ± 0.6 kcal/mol

reactant: C=C([CH2:1]SCF)[NH:2]N
product: C=C([CH-:1]SCF)[NH2+:2]N
bonds: broken C1-H3; formed N2-H3
barrier: 66.4 ± 0.6 kcal/mol
reaction energy: 41.7 ± 0.6 kcal/mol

reactant: C=C(C[S:1][CH2:2]F)[NH:3]N
product: C=C(C[SH:1])[N:3](N)[CH2:2]F
bonds: broken S1-C2, N3-H4; formed S1-H4, C2-N3
barrier: 71.6 ± 0.6 kcal/mol
reaction energy: -1.8 ± 0.6 kcal/mol

reactant: FCSCC(N[NH2:2])=[CH2:1]
product: FCSC/C(=[NH+]\[NH-:2])[CH3:1]
bonds: broken N2-H3; formed C1-H3
barrier: 74.1 ± 0.6 kcal/mol
reaction energy: 9.9 ± 0.6 kcal/mol

reactant: C[C@@H]1C[C@](C)(CF)[C@H:1]([OH:2])[PH:3]1
product: C[C@@H]1C[C@](C)(CF)[CH:1]=[P:3]1.[OH2:2]
bonds: broken C1-O2, P3-H4; formed O2-H4
barrier: 57.9 ± 0.7 kcal/mol
reaction energy: 7.5 ± 0.7 kcal/mol

reactant: C[C@@H]1C[C@](C)(CF)[C@H:1]([OH:2])[PH:3]1
product: C[C@H](C[C@](C)(CF)[CH:1]=[O:2])[PH2:3]
bonds: broken C1-P3, O2-H4; formed P3-H4
barrier: 75.7 ± 0.7 kcal/mol
reaction energy: 12.6 ± 0.7 kcal/mol

reactant: C[C@@H]1C[C@:1](C)(CF)[C@H:2]([OH:3])P1
product: C[C@H](C[C@H:1](C)CF)P[CH:2]=[O:3]
bonds: broken C1-C2, O3-H4; formed C1-H4
barrier: 92.1 ± 0.7 kcal/mol
reaction energy: 11.4 ± 0.7 kcal/mol

reactant: OC(=S)N=[NH:2].O[CH2:1]CCF
product: O/C([S-])=N/[NH2+:2][CH:1](O)CCF
bonds: broken C1-H3; formed C1-N2, H3-N2
barrier: 27.0 ± 0.7 kcal/mol
reaction energy: -27.4 ± 0.7 kcal/mol

reactant: FCCC[OH:1].N=N[C:2](O)=[S:3]
product: N=N[C:2](O)([O:1]CCCF)[SH:3]
bonds: broken O1-H4; formed O1-C2, H4-S3
barrier: 32.1 ± 0.7 kcal/mol
reaction energy: -5.4 ± 0.7 kcal/mol

reactant: FCCC[OH:1].OC(N=[NH:2])=[S:3]
product: O/C(=N/[NH2:2])[S:3][O:1]CCCF
bonds: broken O1-H4; formed O1-S3, H4-N2
barrier: 35.1 ± 2.1 kcal/mol
reaction energy: -6.8 ± 0.7 kcal/mol

reactant: OC(N=[NH:2])=[S:3].OCC[CH2:1]F
product: OCC[CH:1](F)[NH:2]/N=C(/O)[SH:3]
bonds: broken C1-H4; formed C1-N2, H4-S3
barrier: 53.2 ± 0.7 kcal/mol
reaction energy: -23.5 ± 0.7 kcal/mol

reactant: NC[CH:1]1[O:2]CNS[P:3]1[Br:4]
product: NC[CH:1]([P:3]1SNC[O:2]1)[Br:4]
bonds: broken C1-O2, P3-Br4; formed C1-Br4, O2-P3
barrier: 42.3 ± 0.7 kcal/mol
reaction energy: -2.3 ± 0.6 kcal/mol

reactant: C1NS[P:3]([Br:4])[CH:2](C[NH2:1])O1
product: C1NS[P:3]=[C:2](C[NH3+:1])O1.[Br-:4]
bonds: broken C2-H5, P3-Br4; formed N1-H5
barrier: 56.1 ± 0.6 kcal/mol
reaction energy: 20.0 ± 0.7 kcal/mol

reactant: NCC1P(Br)S[NH:3][CH2:2][O:1]1
product: NCC(P(Br)S[N:3]=[CH2:2])[OH:1]
bonds: broken O1-C2, N3-H4; formed O1-H4
barrier: 57.7 ± 0.6 kcal/mol
reaction energy: 7.8 ± 0.6 kcal/mol

reactant: N[CH2:1][CH:2]1[O:3][CH2:4]N[S:5][P:6]1Br
product: N[CH2:1][P:6](Br)[CH:2]=[O:3].[NH+](=[CH2:4])[S-:5]
bonds: broken C1-C2, O3-C4, S5-P6; formed C1-P6
barrier: 78.2 ± 0.6 kcal/mol
reaction energy: 43.1 ± 0.7 kcal/mol

reactant: CO[C:1]#[C:2]C(CCl)=[C:3]=C[OH:4]
product: CO/[CH:1]=[C:2]1C(CCl)=[C:3]\1C=[O:4]
bonds: broken O4-H5; formed C1-H5, C2-C3
barrier: 39.8 ± 0.7 kcal/mol
reaction energy: -4.0 ± 0.7 kcal/mol

reactant: COC#CC(CCl)=[C:1]=C[OH:2]
product: COC#C/C(CCl)=[CH:1]/C=[O:2]
bonds: broken O2-H3; formed C1-H3
barrier: 48.1 ± 0.7 kcal/mol
reaction energy: -24.3 ± 0.7 kcal/mol

reactant: CO[C:1]#CC(=C=[CH:2]O)CCl
product: CO[CH:1]=C=C(C#[C:2]O)CCl
bonds: broken C2-H3; formed C1-H3
barrier: 58.8 ± 0.7 kcal/mol
reaction energy: -1.1 ± 0.7 kcal/mol

reactant: CO[C:1]#CC(=C=[CH:2][OH:3])CCl
product: CO[C:1](=C=C(C#[CH:2])CCl)[OH:3]
bonds: broken C2-O3; formed C1-O3
barrier: 72.5 ± 0.7 kcal/mol
reaction energy: -11.8 ± 0.7 kcal/mol

reactant: CC1=NC[C@:1]([SiH3])([OH:2])[Si@@H:3]1C
product: CC1=NC[C@H:1]([SiH3])[Si@:3]1(C)[OH:2]
bonds: broken C1-O2, Si3-H4; formed C1-H4, O2-Si3
barrier: 51.8 ± 0.6 kcal/mol
reaction energy: -52.8 ± 0.6 kcal/mol

reactant: CC1=N[CH2:1][C@:2]([SiH3])([OH:3])[Si@@H]1C
product: CC1=N[CH:1]=[C:2]([SiH3])[SiH]1C.[OH2:3]
bonds: broken C1-H4, C2-O3; formed O3-H4
barrier: 61.6 ± 0.6 kcal/mol
reaction energy: 0.1 ± 0.6 kcal/mol

reactant: C[Si@@H]1C([CH3:1])=[N:2]C[C@@]1(O)[SiH3]
product: C[Si@@H]1C(=[CH2:1])[NH:2]C[C@@]1(O)[SiH3]
bonds: broken C1-H3; formed N2-H3
barrier: 69.3 ± 0.6 kcal/mol
reaction energy: 4.2 ± 0.6 kcal/mol

reactant: CC1=N[CH2:1][C@@:2]([SiH3])([OH:3])[Si@H]1C
product: C/C(=N/[CH3:1])[SiH](C)[C:2]([SiH3])=[O:3]
bonds: broken C1-C2, O3-H4; formed C1-H4
barrier: 87.4 ± 0.6 kcal/mol
reaction energy: 17.0 ± 0.6 kcal/mol

reactant: CSC[C:1](C)([SH:2])[O:3]COCl
product: CSC[C:1](C)=[S:2].ClOC[OH:3]
bonds: broken C1-O3, S2-H4; formed O3-H4
barrier: 43.8 ± 0.7 kcal/mol
reaction energy: 10.6 ± 0.7 kcal/mol

reactant: CSCC(C)(OC[O:2][Cl:3])[SH:1]
product: CSCC(C)(OC[O-:2])[SH+:1][Cl:3]
bonds: broken O2-Cl3; formed S1-Cl3
barrier: 43.8 ± 2.1 kcal/mol
reaction energy: 38.0 ± 2.1 kcal/mol

reactant: CSC[C:1](OCOCl)([CH3:2])[SH:3]
product: CSC[C:1](OCOCl)=[CH2:2].[SH2:3]
bonds: broken C1-S3, C2-H4; formed S3-H4
barrier: 54.3 ± 0.7 kcal/mol
reaction energy: 22.1 ± 0.7 kcal/mol

reactant: CS[CH2:1][C:2](C)(S)[O:3]COCl
product: CS/[CH:1]=[C:2](\C)S.ClOC[OH:3]
bonds: broken C1-H4, C2-O3; formed O3-H4
barrier: 61.5 ± 0.7 kcal/mol
reaction energy: 13.9 ± 0.7 kcal/mol

reactant: CSC[C:1](OCOCl)([CH3:2])[SH:3]
product: CSC[C:1](OCOCl)=[S:3].[CH4:2]
bonds: broken C1-C2, S3-H4; formed C2-H4
barrier: 90.8 ± 2.2 kcal/mol
reaction energy: 10.6 ± 0.7 kcal/mol

reactant: C[C@@H]1OCC[C@@:1](C)([SH:2])[O:3]1
product: CC(OCC[C:1](C)=[S:2])[OH:3]
bonds: broken C1-O3, S2-H4; formed O3-H4
barrier: 42.8 ± 0.6 kcal/mol
reaction energy: 11.5 ± 0.6 kcal/mol

reactant: C[C@@H]1OC[CH2:1][C@@:2](C)([SH:3])O1
product: CC(OC[CH3:1])O[C:2](C)=[S:3]
bonds: broken C1-C2, S3-H4; formed C1-H4
barrier: 89.8 ± 0.7 kcal/mol
reaction energy: 7.2 ± 0.6 kcal/mol

reactant: C[C@@H]1OCC[C@@:1]([CH3:2])([SH:3])O1
product: CC1OCC[C:1](=[S:3])O1.[CH4:2]
bonds: broken C1-C2, S3-H4; formed C2-H4
barrier: 98.0 ± 2.1 kcal/mol
reaction energy: 14.2 ± 0.6 kcal/mol